Calculated start, saddle point and product (electronic energies, gas phase; ±0.03 eV)

C[C@H]1CO[C@@H](N(C)O)C1 → C/N=C1/CC(C)CO1.O (loss of water)

Reactant (Å):
C 1.045 0.702 -1.810
C 0.499 -0.686 -1.498
C 1.297 -1.383 -0.407
O 0.758 -0.913 0.830
C -0.579 -0.495 0.642
N -0.668 0.905 1.076
C -0.231 1.040 2.459
O -2.089 1.163 1.095
C -0.886 -0.650 -0.844
H 0.408 1.214 -2.531
H 1.087 1.307 -0.907
H 2.047 0.635 -2.234
H 0.487 -1.290 -2.405
H 1.178 -2.469 -0.464
H 2.358 -1.142 -0.418
H -1.240 -1.098 1.276
H 0.819 0.770 2.510
H -0.811 0.395 3.128
H -0.359 2.076 2.761
H -2.172 1.933 0.530
H -1.514 0.160 -1.206
H -1.411 -1.590 -1.010

Transition state (Å), 2.67 eV above it:
C 1.437 0.518 -1.790
C 0.632 -0.742 -1.508
C 1.119 -1.448 -0.248
O 0.572 -0.699 0.835
C -0.665 -0.160 0.409
N -1.002 1.077 0.886
C -0.170 1.574 1.957
O -2.418 0.011 2.019
C -0.806 -0.416 -1.098
H 1.030 1.057 -2.644
H 1.415 1.187 -0.928
H 2.479 0.277 -2.001
H 0.659 -1.413 -2.367
H 0.759 -2.480 -0.207
H 2.202 -1.442 -0.134
H -1.565 -0.693 1.006
H 0.774 1.888 1.496
H 0.064 0.814 2.698
H -0.653 2.430 2.415
H -3.158 0.051 2.649
H -1.220 0.456 -1.596
H -1.463 -1.265 -1.276

Product (Å), at -1.87 eV:
C 1.164 0.219 -2.091
C 0.694 -1.017 -1.337
C 1.612 -1.335 -0.160
O 1.143 -0.509 0.924
C -0.146 -0.145 0.684
N -0.810 0.610 1.448
C -0.146 1.079 2.657
O -3.175 1.195 -0.049
C -0.621 -0.761 -0.602
H 0.457 0.490 -2.873
H 1.254 1.070 -1.413
H 2.137 0.051 -2.550
H 0.625 -1.869 -2.012
H 1.541 -2.380 0.147
H 2.654 -1.078 -0.336
H -2.447 1.090 0.590
H 0.781 1.606 2.424
H 0.104 0.245 3.314
H -0.814 1.753 3.187
H -3.527 2.070 0.113
H -1.321 -0.109 -1.119
H -1.134 -1.696 -0.370

Changing bonds at start, saddle and product (Å; atoms numbered as listed): C5–H16 1.10, 1.20, 2.61; N6–O8 1.45, 2.10, 2.86; O8–H16 2.42, 1.50, 0.97


CC(=C=CF)C/N=C(/C)NO → CC(/N=C\C(C)/C=C/F)=N\O

Reactant (Å):
C -0.386 3.065 0.056
C -0.462 1.571 0.187
C -1.133 0.815 -0.647
C -1.717 -0.040 -1.434
F -1.033 -0.604 -2.478
C 0.300 0.964 1.353
N 0.107 -0.457 1.540
C 0.637 -1.256 0.692
C 0.437 -2.731 0.825
N 1.492 -0.848 -0.330
O 1.604 -1.720 -1.432
H 0.651 3.380 -0.072
H -0.758 3.536 0.966
H -0.969 3.421 -0.788
H -2.734 -0.393 -1.379
H -0.035 1.475 2.257
H 1.359 1.230 1.228
H -0.152 -3.117 -0.006
H 1.393 -3.249 0.811
H -0.086 -2.918 1.757
H 1.343 0.091 -0.664
H 0.776 -1.627 -1.922

Transition state (Å), 2.35 eV above it:
C -0.156 3.045 0.125
C -0.273 1.537 0.153
C -0.494 0.834 -1.052
C -1.584 0.260 -1.499
F -1.559 -0.497 -2.642
C 0.249 0.883 1.342
N 0.427 -0.430 1.603
C 0.777 -1.300 0.678
C 0.644 -2.753 0.994
N 1.328 -0.948 -0.500
O 1.476 -1.985 -1.440
H 0.776 3.318 -0.364
H -0.155 3.463 1.131
H -0.976 3.477 -0.443
H -2.588 0.265 -1.086
H -1.092 1.245 1.074
H 0.443 1.550 2.176
H -0.190 -3.168 0.427
H 1.536 -3.305 0.709
H 0.442 -2.856 2.054
H 0.946 -0.068 -0.969
H 0.655 -1.975 -1.949

Product (Å), at -0.94 eV:
C 0.177 2.557 -0.013
C -0.611 1.358 0.529
C -1.076 0.461 -0.582
C -2.273 -0.106 -0.551
F -2.702 -0.906 -1.541
C 0.201 0.685 1.618
N 0.910 -0.368 1.593
C 1.123 -1.081 0.405
C 0.592 -2.474 0.333
N 1.843 -0.518 -0.490
O 2.042 -1.406 -1.573
H 1.052 2.201 -0.552
H 0.512 3.203 0.798
H -0.446 3.145 -0.686
H -3.003 -0.003 0.240
H -1.496 1.742 1.045
H 0.159 1.197 2.579
H -0.090 -2.561 -0.512
H 1.406 -3.178 0.169
H 0.071 -2.720 1.253
H -0.428 0.281 -1.428
H 2.667 -0.921 -2.114

Changing bonds at start, saddle and product (Å; atoms numbered as listed): C6–H16 1.09, 1.41, 2.08; N10–H21 1.01, 1.07, 2.58; C2–H16 2.12, 1.27, 1.09; C3–H21 2.58, 1.70, 1.08